Isomers by computed energy, kJ/mol (gas phase, no zero-point energy; best shapes found; ±2 kJ/mol)

isomer,energy
NC1=C(C=S)C(=C=O)CC1,0
NC1=CCC(C=O)=C1C=S,16
N=C1CCC(=C=O)/C1=C/S,31

isomer,energy
O=C1C=CCN1[SiH3],0
[SiH3]Oc1ccc[nH]1,3
O=C=C/C=C\N[SiH3],139
O=C/C=C\C=N\[SiH3],154
O=C1C=CC1N[SiH3],168
O=C1CC1/C=N/[SiH3],230

isomer,energy
CC1=NC(C)(O)C=C1O,0
C=C(O)/C(C)=N\C(C)=O,7
CC1=N[C@@]2(C)C[C@]1(O)O2,101
CC1=C(O)CC2(C)ON12,185

isomer,energy
BOCCC=C,0
BO[C@@H]1C[C@H]1C,23
[BH3-]/[O+]=C/CC=C,165
[BH3-][OH+]C1CC1=C,286